Calculated start, saddle point and product (gas phase, electronic energies; ±1.4 kcal/mol)

O[C@@H]1O[C@@]1(F)N=S → FC#[N+][S-].O=CO (retro-[2+1] cycloaddition)

9
reactant, positions in Å
O -1.682 0.964 -0.104
C -0.611 0.328 0.419
O 0.689 0.930 0.253
C 0.432 -0.256 -0.425
F 0.280 -0.099 -1.757
N 1.174 -1.438 -0.168
S 1.794 -1.601 1.262
H -1.494 1.187 -1.023
H -0.802 -0.060 1.410

9
transition state, 21.4 kcal/mol above the reactant
O 1.518 -0.300 0.931
C 0.177 -0.189 0.682
O -0.530 -1.285 0.497
C -0.207 0.106 -0.805
F 0.528 -0.490 -1.710
N -1.103 0.951 -1.117
S -2.392 1.496 -0.382
H 1.800 -1.157 0.592
H -0.249 0.608 1.309

9
product, -1.8 kcal/mol relative to the reactant
O 1.123 -0.240 0.984
C -0.079 -0.753 1.295
O -0.346 -1.920 1.267
C -0.339 0.258 -1.860
F 0.839 0.039 -2.364
N -0.826 1.166 -1.242
S -1.755 2.129 -0.418
H 1.698 -0.988 0.772
H -0.771 0.049 1.562

Changing bonds at start, saddle and product (Å; atoms numbered as listed): C2–C4 1.46, 1.56, 3.32; O3–C4 1.39, 1.93, 3.81


N#CC1(Cl)OCCC1=O → N#CC(=O)C(=O)CCCl

13
reactant, positions in Å
N 3.240 -0.957 0.918
C 2.169 -0.531 0.839
C 0.806 -0.031 0.717
Cl 0.185 0.374 2.372
O 0.756 1.047 -0.128
C -0.610 1.180 -0.589
C -1.112 -0.244 -0.769
C -0.208 -1.055 0.141
O -0.222 -2.226 0.367
H -0.562 1.757 -1.505
H -1.180 1.724 0.163
H -2.151 -0.393 -0.492
H -0.965 -0.604 -1.787

13
transition state, 59.4 kcal/mol above the reactant
N 3.320 -1.149 1.188
C 2.361 -0.644 0.784
C 1.183 -0.030 0.185
Cl -0.001 0.593 2.038
O 1.250 0.971 -0.508
C -1.132 1.206 -0.389
C -1.222 -0.198 -0.676
C -0.020 -0.985 0.015
O -0.035 -2.147 0.220
H -0.702 1.893 -1.098
H -1.647 1.615 0.464
H -2.103 -0.663 -0.242
H -1.102 -0.422 -1.734

13
product, +1.6 kcal/mol relative to the reactant
N 3.512 -1.347 0.773
C 2.574 -0.899 0.265
C 1.403 -0.274 -0.368
Cl -0.718 1.109 1.984
O 1.508 0.671 -1.107
C -1.176 1.221 0.261
C -1.184 -0.160 -0.372
C 0.063 -0.949 -0.069
O 0.077 -2.081 0.341
H -0.458 1.880 -0.212
H -2.164 1.668 0.221
H -2.022 -0.753 -0.014
H -1.269 -0.044 -1.455

Bond lengths, start to saddle to product (Å; atoms in order): C3–Cl4 1.81, 2.29, 3.46; O5–C6 1.45, 2.40, 3.06; Cl4–C6 3.17, 2.75, 1.79